Computed activation energies (gas phase, no zero-point energy; closed-shell steps only)

Start: CC1CCOC1=C=C=O

| product | barrier (kcal/mol) |
|---|---|
| CC(=C=C=C=O)CCO | 83.5 ± 0.4 |
| CC(C=C=C=O)CC=O | 83.6 ± 0.5 |
| CC1CCC(=C=O)C1=O | 84.6 ± 2.0 |
| O=C1C=C2OCCC2C1 | 97.7 ± 0.4 |
| C[C@H]1[C@@H]2CO[C@]12C=C=O | 101.3 ± 0.4 |

Start: NC1=C(Cl)OCOC1

| product | barrier (kcal/mol) |
|---|---|
| C=C(N)C(=O)Cl.C=O | 31.3 ± 0.6 |
| N[C]C1(Cl)COCO1 | 66.2 ± 0.6 |
| N=C1COCOC1Cl | 73.4 ± 0.6 |